[3,3] sigmatropic shift, calculated barrier and reaction energy (gas phase, electronic energies; closed-shell steps only; from a machine-learned potential)

(barrier, reaction energy; kcal/mol)
C=C=CC(=S)OC1=CCN1 → C=C(C=C=S)C1CNC1=O: 21.1 ± 0.8, -44.4 ± 0.7
C=C=C(C(=O)F)C1CC1=C=O → C=C1C=C(C(=O)F)C(=C)C1=O: 26.3 ± 0.8, -59.0 ± 0.8
CC1(SC=O)C=COC1 → CC1=CC(OC=S)OC1: 28.0 ± 0.6, 6.0 ± 0.6
C=C(N)OC(=N)C#CC → CC(=C=C=N)CC(N)=O: 28.1 ± 0.7, -17.6 ± 0.6
C/C=C/C1(C)SC1=O → CC1=CC(C)OC1=S: 33.0 ± 2.1, -19.4 ± 0.6
C=COCC(=C=S)CC → C=C(CC)C(=S)CC=O: 34.4 ± 0.6, -22.4 ± 0.6
C#C[C@](C)([C@H]1CN1)[C@H](C)C=C → C/C=C/CC=C=C(C)C1CN1: 36.5 ± 0.8, -5.0 ± 0.8
O=NC1CN=CCS1 → C=NC1CSC=NO1: 36.8 ± 0.6, -8.9 ± 0.6
CCC1=COC1(C)N(Br)C#N → CCC1=C(C)OC1N=C=NBr: 38.3 ± 0.8, 0.6 ± 0.8
C#C[C@]1(CC=O)SCC[C@H]1O → C=COC=C=C1SCCC1O: 48.9 ± 0.8, 12.2 ± 0.8
C=NOCC(=O)NN → C=C(NN)OCN=O: 67.0 ± 0.6, 40.1 ± 0.6
O=C=Cc1cccs1 → O=C1C=C=CC1C=S: 90.1 ± 0.6, 76.6 ± 0.6